[4+2] cycloaddition: 8 computed examples (gas phase, electronic energies; relative to separate molecules; machine-learned potential, ±3 kJ/mol)

barrier, reaction energy in kJ/mol
C=C1OC1[SiH3].S=C1COC1=S>>[SiH3][C@H]1O[C@@]12CSC1=C(OC1)S2  71  -113
C=C=C(C)N=C.CNC(=N)OC>>C=C1NC(NC)(OC)CN=C1C  113  -178
C=CN=N.CC1=C(C)C1=S>>CC1=C2S[C@H](N=N)C[C@]12C  116  -26
C=C(Cl)CN.C=C=C=C(F)Cl>>NC[C@]1(Cl)CC#C[C@](F)(Cl)C1  130  -90
CC1CC1=S.N=CC(=O)SN>>C[C@H]1C[C@]12OC(SN)=CNS2  119  -38
C=CN=N.CC1=C(C)C1=S>>C[C@]12CC=NN[C@@]1(C)C2=S  115  -171
C=C(O)CC=N.N#C/C(F)=C\O>>C=C(O)C[C@H]1NN=C=C(F)[C@@H]1O  230  +164
C=C1CCN1Cl.C=C=NC#CCl>>C=C1CC2(CCN2Cl)C(Cl)=C=N1  55  -160